Computed reactions and their energies (gas phase, electronic energies; products apart; closed-shell steps only; ±4 kJ/mol)

{
 "reactant": "ClC[C@@H]1CC[C@H]1Cc1ccccc1",
 "reactions_kj_mol": [
  {
   "product": "C=CCCl.C=CCc1ccccc1",
   "reaction_energy": 103,
   "type": "retro-[2+2] cycloaddition"
  },
  {
   "product": "C=C.ClC/C=C/Cc1ccccc1",
   "reaction_energy": 101,
   "type": "retro-[2+2] cycloaddition"
  }
 ]
}